Calculated reaction path (gas phase, no zero-point energy; from a machine-learned potential, ±0.8 kcal/mol)

CC(Br)(C1=CO1)/C(O)=N/CN → C=NC(=O)C(C)(Br)C1=CO1.N (loss of ammonia)

Reactant (Å):
C 1.734 -0.350 1.511
C 0.657 -0.975 0.648
Br -0.470 -2.127 1.828
C 1.226 -1.850 -0.361
C 1.500 -2.457 -1.442
O 2.347 -2.846 -0.289
C -0.292 0.020 0.018
O -1.028 -0.519 -0.964
N -0.310 1.215 0.445
C -1.195 2.178 -0.175
N -2.500 1.614 -0.561
H 2.354 0.297 0.892
H 1.277 0.244 2.294
H 2.349 -1.136 1.941
H 1.461 -2.770 -2.463
H -1.759 0.125 -1.130
H -1.299 3.013 0.516
H -0.721 2.554 -1.085
H -3.017 2.277 -1.122
H -3.052 1.424 0.266

Transition state (Å), 19.3 kcal/mol above it:
C 1.870 -0.312 1.434
C 0.785 -0.955 0.590
Br -0.361 -2.044 1.806
C 1.338 -1.865 -0.394
C 1.624 -2.498 -1.455
O 2.437 -2.901 -0.292
C -0.177 0.023 -0.083
O -0.708 -0.281 -1.151
N -0.415 1.157 0.630
C -0.985 2.117 -0.072
N -2.831 1.519 -0.451
H 2.488 0.317 0.792
H 1.417 0.303 2.204
H 2.493 -1.084 1.878
H 1.598 -2.813 -2.476
H -2.561 0.671 -0.946
H -1.245 3.025 0.454
H -0.774 2.218 -1.135
H -3.480 2.062 -1.004
H -3.250 1.272 0.437

Product (Å), at 12.6 kcal/mol:
C 1.930 -0.336 1.455
C 0.813 -1.038 0.701
Br -0.227 -2.114 2.004
C 1.331 -1.948 -0.301
C 1.568 -2.593 -1.368
O 2.453 -2.952 -0.241
C -0.207 -0.095 0.070
O -0.742 -0.343 -0.986
N -0.512 1.022 0.861
C -0.595 2.136 0.249
N -3.172 1.815 -1.004
H 2.485 0.300 0.763
H 1.513 0.272 2.251
H 2.608 -1.078 1.868
H 1.491 -2.931 -2.379
H -2.667 1.000 -1.333
H -0.903 3.015 0.799
H -0.365 2.243 -0.809
H -3.897 2.015 -1.679
H -3.639 1.535 -0.152

Changing bonds at start, saddle and product (Å; atoms numbered as listed): O8–H16 0.99, 2.09, 2.37; C10–N11 1.47, 1.98, 2.88; N11–H16 1.76, 1.02, 1.01